Calculated barriers (electronic energies, gas phase; relative to separate molecules)

reaction, barrier (eV)
O[C@H]1C=NS[C@@H]1SS >> O[C@@H]1[C@@H]2SN[C@H]1SS2  1.70 ± 0.03
O[C@H]1C=NS[C@@H]1SS >> O.SSc1ccns1  2.51 ± 0.02
O[C@H]1C=NS[C@@H]1SS >> SS[C@H]1SN[C@@H]2O[C@H]12  3.18 ± 0.03
O[C@H]1C=NS[C@@H]1SS >> O[C@H]1[C]NS[C@@H]1SS  3.30 ± 0.02
O[C@H]1C=NS[C@@H]1SS >> [C-]#[N+]SC(CO)SS  3.31 ± 0.02
C#CC=C(N)N >> C=C=CC(=N)N  1.84 ± 0.02
C#CC=C(N)N >> C#C/C=C(/[NH-])[NH3+]  2.29 ± 0.02
C#CC=C(N)N >> C#CCC(=N)N  2.42 ± 0.02
CCC(C=O)O/C(N)=N/C >> CC[C@H]1OC(=N)N(C)[C@@H]1O  2.05 ± 0.03
OC(=[OH+])Cc1cccs1 >> O=C(O)Cc1ccc[sH+]1  0.60 ± 0.03
OC(=[OH+])Cc1cccs1 >> O.[O+]#CCc1cccs1  2.24 ± 0.03
CC(=C=CCl)CO >> C=O.CC#CCCl  1.93 ± 0.02
CC(=C=CCl)CO >> C#C/C(C)=C/O.Cl  2.24 ± 0.02
CC(=C=CCl)CO >> C#CC(=C)CO.Cl  2.35 ± 0.02
CC(=C=CCl)CO >> CC1(/C=C\Cl)CO1  2.73 ± 0.02
CC(=C=CCl)CO >> C=C(C)/C(O)=C/Cl  3.00 ± 0.02
CC(=C=CCl)CO >> CC1=C(CCl)OC1  3.44 ± 0.02
CC(=C=CCl)CO >> CC1=CC(Cl)OC1  3.75 ± 0.02
CC/N=C/CN.CPC(=O)CF >> C/C=N/[C@H](CN)[C@@](O)(CF)PC  1.57 ± 0.04
CC/N=C/CN.CPC(=O)CF >> C.CC/N=C/CNPC(=O)CF  2.97 ± 0.04
CC/N=C/CN.CPC(=O)CF >> CCNC(CN)CPC(=O)CF  3.55 ± 0.04